Easiest reactions found, calculated (gas phase, no zero-point energy; products apart; from a machine-learned potential)

ON(CS)C1OCCO1
- O[NH+](C[S-])C1OCCO1: Ea = 35.5 ± 0.7 kcal/mol, ΔE = 17.8 ± 0.6 kcal/mol  ([1,3] hydrogen shift)
- [O-]/[N+](=C\OCCO)CS: Ea = 36.6 ± 0.6 kcal/mol, ΔE = 11.2 ± 0.6 kcal/mol
- O.S/C=N\C1OCCO1: Ea = 63.7 ± 0.6 kcal/mol, ΔE = -23.6 ± 0.6 kcal/mol  (loss of water)
- O.SCN=C1OCCO1: Ea = 71.5 ± 2.1 kcal/mol, ΔE = -32.5 ± 0.6 kcal/mol  (loss of water)
- OC1OCCON1CS: Ea = 78.1 ± 0.7 kcal/mol, ΔE = -1.7 ± 0.6 kcal/mol

C=C1C[C@H](Cl)[C@@]1(Cl)Br
- Br.C=C1CC(Cl)=C1Cl: Ea = 50.3 ± 2.1 kcal/mol, ΔE = 16.3 ± 0.6 kcal/mol  (loss of hydrogen bromide)

C=C([SiH](C)C)P(CC)CN
- C=N.CC/P=C(/C)[SiH](C)C: Ea = 45.2 ± 0.7 kcal/mol, ΔE = 22.8 ± 0.7 kcal/mol
- C/C(=P/CN)[SiH](C)C.C=C: Ea = 52.0 ± 0.7 kcal/mol, ΔE = 29.0 ± 0.7 kcal/mol  (loss of ethylene)
- CCP1CNC1(C)[SiH](C)C: Ea = 71.2 ± 0.7 kcal/mol, ΔE = 4.6 ± 0.7 kcal/mol
- C#CP(CC)CN.C[SiH2]C: Ea = 86.2 ± 0.7 kcal/mol, ΔE = 40.4 ± 0.7 kcal/mol
- C[SiH](C)C1(C)CCP1CN: Ea = 96.6 ± 0.7 kcal/mol, ΔE = -1.1 ± 0.7 kcal/mol

C=C[C@](C)(CCO)[C@H](S)CC
- CC[C@H]1S[C@@H](C)[C@]1(C)CCO: Ea = 54.2 ± 2.1 kcal/mol, ΔE = -9.1 ± 0.8 kcal/mol
- C=CC(C)CCO.CCC=S: Ea = 76.3 ± 0.8 kcal/mol, ΔE = 19.1 ± 0.8 kcal/mol
- C=CC(C)(C=S)CCO.CC: Ea = 80.0 ± 0.8 kcal/mol, ΔE = 20.1 ± 0.8 kcal/mol  (loss of ethane)
- C#C.CC[C@@H](S)[C@@H](C)CCO: Ea = 113.2 ± 0.8 kcal/mol, ΔE = 36.8 ± 0.8 kcal/mol  (loss of acetylene)